Computed reactions, easiest found (gas phase, electronic energies; products apart; closed-shell steps only; machine-learned potential)

Start: C/C(=C/C(C)(C)C)C(F)F
  CC1=CC(C)(C)CC1F.F   barrier 87.3 ± 2.1 kcal/mol; reaction energy -4.7 ± 0.7 kcal/mol

---

Start: CC#C/C(C)=C/OC(F)(F)F
  C=C=C=C(C)COC(F)(F)F   barrier 73.4 ± 0.8 kcal/mol; reaction energy 12.6 ± 0.8 kcal/mol
  C=C(C#CC)C=O.FC(F)F   barrier 73.9 ± 2.2 kcal/mol; reaction energy 16.7 ± 0.8 kcal/mol
  CC(C)=C=C=COC(F)(F)F   barrier 98.2 ± 2.1 kcal/mol; reaction energy 13.1 ± 0.8 kcal/mol

---

Start: C=CC/C(C)=C\S
  C[C@@H]1C[C@]1(C)C=S   barrier 26.2 ± 0.5 kcal/mol; reaction energy 1.8 ± 0.5 kcal/mol
  CC1=CSC(C)C1   barrier 56.0 ± 0.5 kcal/mol; reaction energy -21.8 ± 0.5 kcal/mol
  CC1=CSCCC1   barrier 62.3 ± 0.6 kcal/mol; reaction energy -21.7 ± 0.5 kcal/mol
  C#C.C=C(C)CS   barrier 72.7 ± 0.5 kcal/mol; reaction energy 39.5 ± 0.5 kcal/mol